Partners for C#CC: lowest calculated barriers found (gas phase, no zero-point energy; relative to separate molecules; closed-shell steps only; machine-learned potential, ±0.015 eV)

dimethylborane: C/C=C/B(C)C, barrier 0.20 eV, ΔE -2.11 eV
furan: CC1=C[C@H]2C=C[C@@H]1O2, barrier 1.27 eV, ΔE -0.50 eV
formic acid: C=C(C)OC=O, barrier 1.34 eV, ΔE -1.15 eV
hydrogen cyanide: C=C=CC=N, barrier 1.46 eV, ΔE -0.49 eV
hydrogen fluoride: C=C(C)F, barrier 2.06 eV, ΔE -1.19 eV
dimethylamine: C=C(C)CNC, barrier 2.58 eV, ΔE -1.61 eV